Substituent effects on [R]CC(=O)C=C with ozone (addition), computed (electronic energies, gas phase; relative to separate molecules; lowest routes found; from a machine-learned potential)

R = cyanomethyl: C=CC(=O)CCC#N.O=[O+][O-] → C=C(OOO)C(=O)CCC#N

R,barrier / kcal/mol,reaction energy / kcal/mol
trimethylsilyl,31.5 ± 2.2,-45.9 ± 0.8
4-methylphenyl,31.8 ± 2.1,-44.0 ± 0.6
ethyl,32.3 ± 2.0,-47.4 ± 0.4
methoxymethyl,33.9 ± 2.0,-46.8 ± 0.5
cyanomethyl,35.5 ± 2.1,-45.8 ± 0.8